Partners for C/N=C/CN: lowest calculated barriers found (gas phase, electronic energies; relative to separate molecules; closed-shell steps only; ±2 kJ/mol)

| partner | products | barrier (kJ/mol) | reaction energy (kJ/mol) |
|---|---|---|---|
| ozone | CN1OOOC1CN | 32 | -120 |
| hydroxyborane | CN(BO)CCN | 60 | -225 |
| hydrogen sulfide | CNC(S)CN | 82 | -60 |
| hydrogen cyanide | CN(C=N)/C=C/N | 150 | -60 |
| methyl vinyl ether | COC(C)N(C)/C=C\N | 156 | -82 |
| trimethylamine | CN(C)C(CN)N(C)C | 313 | -41 |